Lowest calculated barriers found (gas phase, electronic energies; reactants and products apart; closed-shell steps only)

reaction, barrier, reaction energy (kJ/mol)
CN1NC1C=N.COC1(C)[BH2-][NH2+]1>>CC1=[NH+][BH2-]1.CO[C@@H](N)[C@@H]1NN1C,108 ± 4,+46 ± 4
CCC1(NC)CC1>>CCC(CC)=NC,258 ± 9,-62 ± 2
CCC1(NC)CC1>>C=CC(CC)NC,264 ± 2,-20 ± 2
CCC1(NC)CC1>>CCC1([NH2+]C)[CH-]C1,288 ± 2,+280 ± 2
CCC1(NC)CC1>>CC=C1CC1.CN,316 ± 2,+121 ± 2
C/C=C(\[SiH3])OCC>>C=C.CCC(=O)[SiH3],214 ± 2,+53 ± 2
C/C=C(\[SiH3])OCC>>C/C=C(/O)[SiH3].C=C,295 ± 2,+79 ± 2
C/C=C(\[SiH3])OCC>>CC#C[SiH3].CCO,314 ± 2,+78 ± 2
C=C(NC)C(C)(F)Br>>Br.C=C(F)C(=C)NC,176 ± 2,+83 ± 2
C=C(NC)C(C)(F)Br>>C=C(Br)C(=C)NC.F,246 ± 2,+64 ± 2
C=C(NC)C(C)(F)Br>>C/N=C(/C)C(C)(F)Br,265 ± 2,+3 ± 2
C=C(NC)C(C)(F)Br>>[CH-]=C([NH2+]C)C(C)(F)Br,292 ± 2,+259 ± 2
C=C(C)C(C)OC(=O)CO>>C/C=C(/C)COC(=O)CO,185 ± 2,+8 ± 2
C=C(C)C(C)OC(=O)CO>>C=C(C)[C@@H](C)O[C@@]1(O)CO1,235 ± 2,+147 ± 2
C=C(C)C(C)OC(=O)CO>>C=C(C)C(C)O.C=O.[C-]#[O+],259 ± 2,+154 ± 2
C=C(C)C(C)OC(=O)CO>>C=C(C)C(C)O/C(O)=C\O,323 ± 2,+119 ± 2
C=C(CC)C(C)OC>>C/C=C(/C)CC.C=O,202 ± 1,+45 ± 1
C=C(CC)C(C)OC>>C/C=C(\C)CC.C=O,214 ± 1,+45 ± 1
C=C(CC)C(C)OC>>CC[C@@]1(C)C[C@H]1OC,354 ± 8,+35 ± 1
C=C(CC)C(C)OC>>CC[C@@]1(C)CO[C@H]1C,403 ± 1,-4 ± 1
C=C=NC(N)N.OC1CS[SiH2]1>>NC(N)/N=C\C[Si@@H]1SC[C@H]1O,146 ± 3,-156 ± 3
C=C=NC(N)N.OC1CS[SiH2]1>>C/C(=N/C(N)N)OC1CS[SiH2]1,159 ± 3,-122 ± 3
C=C=NC(N)N.OC1CS[SiH2]1>>C/C(=N\C(N)N)[Si@@H]1SC[C@H]1O,221 ± 3,-146 ± 3
CC(=S)N1C=CC1>>C=C/C=N/C(C)=S,145 ± 2,-49 ± 2
CC(=S)N1C=CC1>>C[C@@]1(S)[C@@H]2C=CN21,257 ± 2,+137 ± 2
CC(=S)N1C=CC1>>C[C@@H]1S[C@H]2C=CN12,293 ± 2,+74 ± 2
CC(=S)N1C=CC1>>CC1=NCC=CS1,296 ± 2,-107 ± 2